Calculated reactions, lowest barriers found (electronic energies, gas phase; reactants and products apart; closed-shell steps only)

# NC(N)Cc1ccc(F)cc1
1. N.N=CCc1ccc(F)cc1; reaction energy +60 ± 3 kJ/mol, activation energy 242 ± 3 kJ/mol  (loss of ammonia)
2. C=C1C=CC(F)=CC1.N=CN; reaction energy +177 ± 3 kJ/mol, activation energy 275 ± 3 kJ/mol
3. N[C@H]1CC2=CC=C(F)C[C@@H]2N1; reaction energy +98 ± 3 kJ/mol, activation energy 336 ± 4 kJ/mol
4. N[C@H]1C[C@H]2C=CC(F)=C[C@@H]2N1; reaction energy +121 ± 3 kJ/mol, activation energy 363 ± 3 kJ/mol
# CN(C)[C@H]1C[C@@H]1c1ccncc1
1. C/C(=C/c1ccncc1)N(C)C; reaction energy -39 ± 4 kJ/mol, activation energy 285 ± 9 kJ/mol
# C/C=C(/C#CC(C)=N)OC=O
1. CC=C=C=C(OC=O)C(C)=N; reaction energy +32 ± 3 kJ/mol, activation energy 187 ± 3 kJ/mol  ([3,3] sigmatropic shift)
2. CC=C=C=CC(C)=N.O=C=O; reaction energy -64 ± 3 kJ/mol, activation energy 236 ± 3 kJ/mol  (loss of carbon dioxide)
3. C/C=C/C#CC(C)=N.O=C=O; reaction energy -92 ± 3 kJ/mol, activation energy 330 ± 3 kJ/mol  (loss of carbon dioxide)
4. CC1=C=C=C(OC=O)C(C)N1; reaction energy +177 ± 3 kJ/mol, activation energy 402 ± 9 kJ/mol  (ring closure (ring of 6))
# C=CCC1CC1
1. C=CCCC=C; reaction energy -23 ± 1 kJ/mol, activation energy 269 ± 9 kJ/mol
2. C=CCC(=C)C; reaction energy -37 ± 1 kJ/mol, activation energy 294 ± 8 kJ/mol
3. C=CC/C=C/C; reaction energy -32 ± 1 kJ/mol, activation energy 295 ± 8 kJ/mol
4. C1=CC1.C=CC; reaction energy +210 ± 1 kJ/mol, activation energy 296 ± 1 kJ/mol  (loss of propene)
5. C=C/C=C\CC; reaction energy -44 ± 1 kJ/mol, activation energy 329 ± 8 kJ/mol
6. C[C@H]1C[C@H]2C[C@H]21; reaction energy +17 ± 1 kJ/mol, activation energy 423 ± 1 kJ/mol
7. C[C@H]1C[C@@H]2C[C@@H]21; reaction energy +15 ± 1 kJ/mol, activation energy 429 ± 1 kJ/mol
8. C1C[C@H]2C[C@H]2C1; reaction energy -77 ± 1 kJ/mol, activation energy 433 ± 1 kJ/mol
9. C#C.CC1CC1; reaction energy +158 ± 1 kJ/mol, activation energy 475 ± 8 kJ/mol  (loss of acetylene)
# N#CC1CC1
1. C/C=C/C#N; reaction energy -36 ± 1 kJ/mol, activation energy 266 ± 9 kJ/mol
2. C=CCC#N; reaction energy -21 ± 1 kJ/mol, activation energy 272 ± 2 kJ/mol
3. C=C(C)C#N; reaction energy -34 ± 1 kJ/mol, activation energy 313 ± 9 kJ/mol
4. N=C=C1CC1; reaction energy +155 ± 1 kJ/mol, activation energy 442 ± 2 kJ/mol
5. N=C1[C@@H]2C[C@H]12; reaction energy +175 ± 1 kJ/mol, activation energy 454 ± 1 kJ/mol
6. C1=CC1.[C-]#[NH+]; reaction energy +306 ± 2 kJ/mol, activation energy 525 ± 2 kJ/mol
# CC(=C=CS)SN=O
1. CC(=S)/C(=C/S)N=O; reaction energy -62 ± 2 kJ/mol, activation energy 50 ± 2 kJ/mol  ([1,3] shift of a group)
2. CC1(C#CS)SN1O; reaction energy +52 ± 2 kJ/mol, activation energy 180 ± 2 kJ/mol
3. CC#CC(S)ON=S; reaction energy +59 ± 3 kJ/mol, activation energy 187 ± 3 kJ/mol  ([3,3] sigmatropic shift)
4. C/C(=C/C=S)SN=O; reaction energy -71 ± 3 kJ/mol, activation energy 187 ± 3 kJ/mol  ([1,3] hydrogen shift)
# CSSC(C)O.N=C/C(O)=C/O
1. CSS[C@](C)(O)[C@H](O)/C(O)=C\N; reaction energy -85 ± 4 kJ/mol, activation energy 188 ± 4 kJ/mol  (addition)
2. CSS[C@H](C)O[C@@](O)(C=N)CO; reaction energy -58 ± 4 kJ/mol, activation energy 193 ± 4 kJ/mol  (addition)
3. CSS[C@H](C)O[C@](O)(C=N)CO; reaction energy -45 ± 4 kJ/mol, activation energy 203 ± 4 kJ/mol  (addition)
# S=C(Cl)C1=C2NC21
1. ClC1=C2C=[NH+][C-]2S1; reaction energy +52 ± 2 kJ/mol, activation energy 92 ± 2 kJ/mol  ([1,4] shift of a group)
2. SC(Cl)=C1[C]N[C]1; reaction energy +153 ± 3 kJ/mol, activation energy 210 ± 2 kJ/mol